Calculated reactions and barriers (gas phase, electronic energies; reactants and products apart; closed-shell steps only)

C[C:2](C=N)([CH3:1])[Cl:3] → C[C:2](C=N)=[CH2:1].[ClH:3] (loss of hydrogen chloride): broken C1–H4, C2–Cl3; formed Cl3–H4; Ea = 221 ± 2 kJ/mol   ΔE +69 ± 2 kJ/mol

C[C:2]([CH3:1])([Cl:3])[CH:4]=[NH:5] → C[C:2](=[CH2:1])[CH:4]([Cl:3])[NH2:5] (rearrangement): broken C1–H6, C2–Cl3; formed Cl3–C4, N5–H6; Ea = 244 ± 2 kJ/mol   ΔE +13 ± 2 kJ/mol

C[C:1](C)([Cl:2])[CH:3]=[NH:4] → C[C:1]1(C)[CH:3]([Cl:2])[NH:4]1 (rearrangement): broken C1–Cl2; formed C1–N4, Cl2–C3; Ea = 258 ± 2 kJ/mol   ΔE +66 ± 2 kJ/mol

C[C:1](C)([Cl:2])[CH:3]=N → C[C:1](C)=[C:3]=N.[ClH:2] (loss of hydrogen chloride): broken C1–Cl2, C3–H4; formed Cl2–H4; Ea = 279 ± 2 kJ/mol   ΔE +109 ± 2 kJ/mol

C[C:1](C)(Cl)[CH:2]=[NH:3] → C[CH:1](C)Cl.[CH:2]#[N:3] (loss of hydrogen cyanide): broken C1–C2, N3–H4; formed C1–H4; Ea = 420 ± 2 kJ/mol   ΔE +39 ± 2 kJ/mol

CC(C)(Cl)[CH:1]=[NH:2] → CC(C)(Cl)[C:1]#[N:2].[H:3][H:4] (loss of hydrogen): broken C1–H3, N2–H4; formed H3–H4; Ea = 421 ± 2 kJ/mol   ΔE +84 ± 2 kJ/mol

C1SC2=[N:1]N[CH:2]12.NC(O)C[CH:4]=[CH2:3] → NC(O)C[CH2:4][CH2:3][N:1]1N[C:2]2=C1SC2 (addition): broken C2–H5; formed N1–C3, H5–C4; Ea = 210 ± 4 kJ/mol   ΔE +5 ± 4 kJ/mol

C(=[O:3])[OH:4].FCC1CC[CH:1]=[CH:2]1 → FC[C@@H]1CC[C@H:1]([O:3]C=[O:4])[CH2:2]1 (addition): broken O4–H5; formed C1–O3, C2–H5; Ea = 133 ± 3 kJ/mol   ΔE -67 ± 3 kJ/mol

C(=[O:3])[OH:4].FCC1CC[CH:1]=[CH:2]1 → FC[C@@H]1CC[C@@H:1]([O:3]C=[O:4])[CH2:2]1 (addition): broken O4–H5; formed C1–O3, C2–H5; Ea = 137 ± 3 kJ/mol   ΔE -65 ± 3 kJ/mol

C(=[O:3])[OH:4].FCC1CC[CH:1]=[CH:2]1 → FC[C@H]1CC[CH2:1][C@H:2]1[O:3]C=[O:4] (addition): broken O4–H5; formed C1–H5, C2–O3; Ea = 137 ± 3 kJ/mol   ΔE -63 ± 3 kJ/mol

FC[CH:2]1C=[CH:1]CC1.O[CH:4]=[O:3] → O[CH:4]([CH:1]1C=[C:2](CF)CC1)[OH:3] (addition): broken C2–H5; formed C1–C4, H5–O3; Ea = 192 ± 3 kJ/mol   ΔE -14 ± 3 kJ/mol

FCC1C[CH2:2]C=[CH:1]1.O[CH:4]=[O:3] → O[CH:4]([C@@H:1]1C=[CH:2]C[C@@H]1CF)[OH:3] (addition): broken C2–H5; formed C1–C4, H5–O3; Ea = 203 ± 3 kJ/mol   ΔE -5 ± 3 kJ/mol

FCC1CC[CH:1]=[CH:2]1.O=[CH:3][OH:4] → O=[CH:3][C@@H:1]1CC[C@H](CF)[C@@H:2]1[OH:4] (two become one): broken C3–O4; formed C1–C3, C2–O4; Ea = 249 ± 3 kJ/mol   ΔE -20 ± 3 kJ/mol

CCN(C=[CH2:1])[CH:2](C=O)SC → CC[N+](=C/[CH3:1])/[C:2](=C\[O-])SC ([1,4] hydrogen shift): broken C2–H3; formed C1–H3; Ea = 155 ± 3 kJ/mol   ΔE +17 ± 3 kJ/mol

CSC(C=O)[N:2](C=[CH2:1])[CH2:3][CH3:4] → CSC(C=O)/[N:2]=C/[CH3:1].[CH2:3]=[CH2:4] (loss of ethylene): broken N2–C3, C4–H5; formed C1–H5; Ea = 239 ± 3 kJ/mol   ΔE +71 ± 3 kJ/mol

C=C[N:1]([CH2:2]C)[CH:3](C=[O:4])SC → C=C/[N:1]=[CH:2]\C.CS/[CH:3]=C/[OH:4] (fragmentation): broken N1–C3, C2–H5; formed O4–H5; Ea = 271 ± 3 kJ/mol   ΔE +92 ± 3 kJ/mol

C=CN(CC)[CH:1]([CH:2]=[O:3])[S:4]C → C=CN(CC)[C:1][CH:2]([OH:3])[S:4]C (rearrangement): broken C1–S4, C1–H5; formed C2–S4, O3–H5; Ea = 297 ± 3 kJ/mol   ΔE +149 ± 3 kJ/mol

C=C[N:1]([CH2:2]C)[CH:3](SC)[CH:4]=O → C=C/[N:1]=[CH:3]/SC.C[CH2:2][CH:4]=O (fragmentation): broken N1–C2, C3–C4; formed C2–C4; Ea = 338 ± 9 kJ/mol   ΔE +25 ± 3 kJ/mol